Isomers, calculated energies in kcal/mol (gas phase, electronic energies; best shapes found; from a machine-learned potential, ±0.6 kcal/mol)

isomer,energy
CC(=O)O/C(C)=C/C=O,0.0
CC(=O)OC1C=CCO1,0.2
CC(=O)OC1C=COC1,0.9
CC(=O)O[C@H]1C[C@H]1C=O,11.1
C=C1O[C@H]2CO[C@H](C2)O1,18.5

isomer,energy
C[C@H]1CC[C@@H](F)N1C=S,0.0
C[C@H]1CC[C@@H](F)N=C1S,4.9
CC[C@H]1C[C@H](F)N=C1S,6.1
CCCCC(F)N=C=S,8.2

isomer,energy
C=NC(C)(F)C(C)=N,0.0
C/N=N/C(C)=C(\C)F,20.2
CC1=NN(C)C1(C)F,27.2

isomer,energy
CC1(C)CCCCN1,0.0
C/C=C/CC(C)(C)N,11.9
CC/C=C/C(C)(C)N,13.0
CC(C)(N)CC1CC1,20.2
CC(CN)CC1CC1,25.0